Calculated reaction path (gas phase, electronic energies; from a machine-learned potential, ±3 kJ/mol)

CS(=O)(=O)C(C#N)COC(F)(F)F → CS(=O)(O)=C(C#N)COC(F)(F)F ([1,3] hydrogen shift)

19
reactant, positions in Å
C 0.232 1.223 -0.382
C -0.100 0.833 1.046
C -1.531 0.690 1.286
N -2.664 0.548 1.461
O -0.314 0.213 -1.234
C -0.058 0.381 -2.546
F -0.651 -0.596 -3.202
F -0.518 1.547 -3.000
F 1.247 0.346 -2.812
S 0.804 -0.648 1.613
C -0.092 -2.023 0.976
O 2.083 -0.576 0.977
O 0.690 -0.649 3.037
H 1.312 1.267 -0.494
H -0.221 2.185 -0.616
H 0.301 1.597 1.717
H 0.454 -2.896 1.328
H -0.098 -1.975 -0.108
H -1.097 -2.012 1.387

19
transition state, 232 kJ/mol above the reactant
C -0.064 1.061 -0.407
C -0.087 0.871 1.078
C -1.334 1.158 1.722
N -2.329 1.439 2.244
O -0.975 0.115 -1.019
C -0.980 0.122 -2.359
F -1.873 -0.751 -2.780
F -1.276 1.321 -2.866
F 0.215 -0.224 -2.866
S 0.739 -0.550 1.660
C 0.842 -1.892 0.525
O 2.086 0.150 1.578
O 0.305 -1.014 2.932
H 0.936 0.901 -0.810
H -0.391 2.071 -0.643
H 1.373 1.131 1.476
H 1.564 -2.587 0.945
H 1.168 -1.524 -0.444
H -0.144 -2.343 0.465

19
product, 147 kJ/mol relative to the reactant
C -0.232 1.113 -0.394
C -0.386 0.699 1.019
C -1.581 0.957 1.732
N -2.569 1.210 2.288
O -0.878 0.135 -1.269
C -0.632 0.307 -2.572
F -1.323 -0.584 -3.255
F -0.959 1.527 -3.005
F 0.669 0.137 -2.866
S 0.583 -0.472 1.637
C 0.582 -2.001 0.761
O 2.062 -0.075 1.219
O 0.418 -0.716 3.029
H 0.815 1.180 -0.687
H -0.714 2.075 -0.547
H 2.224 0.828 1.530
H 1.401 -2.609 1.134
H 0.678 -1.798 -0.302
H -0.379 -2.458 0.977

Changing bonds at start, saddle and product (Å; atoms numbered as listed): C2–H16 1.09, 1.54, 2.66; O12–H16 2.91, 1.22, 0.97


CO[N+](=O)[O-].O=N[O-] → CON=O.O=[N+]([O-])[O-] (substitution at carbon)

11
reactant, positions in Å
C -0.003 0.026 -0.069
O -0.140 0.942 -1.199
N 0.987 1.668 -1.466
O 0.873 2.414 -2.413
O 1.959 1.511 -0.763
H 0.218 0.580 0.836
H -0.967 -0.466 0.015
H 0.779 -0.697 -0.268
O -2.165 -1.890 1.220
N -1.368 -2.371 2.069
O -0.177 -1.969 1.996

11
transition state, 64 kJ/mol above the reactant
C -0.570 -0.267 0.027
O -0.421 0.930 -1.399
N 0.708 1.578 -1.490
O 0.825 2.375 -2.418
O 1.588 1.364 -0.657
H -0.341 0.455 0.785
H -1.581 -0.429 -0.291
H 0.220 -0.912 -0.300
O -1.123 -1.585 1.438
N -0.230 -2.078 2.222
O 0.920 -1.682 2.041

11
product, -50 kJ/mol relative to the reactant
C -0.075 -0.555 0.617
O -1.191 1.070 -1.907
N -0.108 1.697 -2.048
O 0.024 2.519 -2.976
O 0.839 1.487 -1.248
H 0.303 0.248 1.241
H -0.792 -0.179 -0.103
H 0.756 -1.036 0.111
O -0.790 -1.525 1.428
N -0.058 -2.151 2.391
O 1.087 -1.821 2.452

Changing bonds at start, saddle and product (Å; atoms numbered as listed): C1–O2 1.46, 1.87, 3.20; C1–O9 3.16, 2.01, 1.45